Computed reactions and their energies (gas phase, no zero-point energy; reactants and products apart; ±4 kJ/mol)

**CBC.O=C1C=CC(=O)N1**
* CB(C)C1CC(=O)NC1=O, ΔE -157 kJ/mol  (addition)
* CB(C)OC1=CCC(=O)N1, ΔE -175 kJ/mol  (addition)
**CBC.NC(=O)C1=CC(=O)NC1=O**
* CB(C)C1(C(N)=O)CC(=O)NC1=O, ΔE -162 kJ/mol  (addition)
* CB(C)C1C(=O)NC(=O)/C1=C(\N)O, ΔE -101 kJ/mol  (addition)
**CBC.N#CCC1=CC(=O)NC1=O**
* CB(C)OC1C=C(CC#N)C(=O)N1, ΔE -178 kJ/mol  (addition)
* CB(C)/N=C\CC1=CC(=O)NC1=O, ΔE -150 kJ/mol  (addition)
* BC.N#CC[C@]12C[C@H]1C(=O)NC2=O, ΔE +69 kJ/mol
**CBC.CC(=O)OC1=CC(=O)NC1=O**
* CB(C)C1(OC(C)=O)CC(=O)NC1=O, ΔE -157 kJ/mol  (addition)
* CB(C)OC1=CC(OC(C)=O)C(=O)N1, ΔE -168 kJ/mol  (addition)
**CBC.O=C1C=C(Br)C(=O)N1**
* CB(C)C1(Br)CC(=O)NC1=O, ΔE -166 kJ/mol  (addition)
* CB(C)OC1=C(Br)CC(=O)N1, ΔE -179 kJ/mol  (addition)
* CB(C)OC1=CC(Br)C(=O)N1, ΔE -177 kJ/mol  (addition)
**CCO.O=C1C=C(C(F)(F)F)C(=O)N1**
* CCO[C@H]1C(=O)NC(=O)[C@@H]1C(F)(F)F, ΔE -81 kJ/mol  (addition)
* CCOC1(C(F)(F)F)CC(=O)NC1=O, ΔE -75 kJ/mol  (addition)
* CCOC(=O)/C(=C\C(N)=O)C(F)(F)F, ΔE -44 kJ/mol
* CCOC1C(=O)NC(O)=C1C(F)(F)F, ΔE +2 kJ/mol  (addition)